Lowest calculated barriers found (electronic energies, gas phase; products apart, ions in contact; closed-shell steps only)

Reactions of C[C@@H]1CC(=S)C[C@H]1C

| product | barrier (kcal/mol) | reaction energy (kcal/mol) |
|---|---|---|
| C[C@@H]1C=C(S)C[C@H]1C | 54 ± 1 | 3 ± 1 |
| C=CC(C)CC(=C)S | 60 ± 1 | 24 ± 1 |
| C=C(S)C/C(C)=C/C | 70 ± 2 | 20 ± 1 |
| C[C@@H]1C[C@]2(S)C[C@H]1C2 | 77 ± 1 | 15 ± 1 |

---

Reactions of CN(C(C)(C)Br)C(C)(O)Br

| product | barrier (kcal/mol) | reaction energy (kcal/mol) |
|---|---|---|
| Br.C=C(C)/[N+](C)=C(/C)O.[Br-] | 28 ± 1 | 7 ± 1 |
| CC(=O)Br.CNC(C)(C)Br | 42 ± 1 | -2 ± 1 |
| C=C(Br)N(C)C(C)(C)Br.O | 71 ± 1 | 16 ± 1 |

---

Reactions of C[C@@H](Cl)[C@H](O)C#CO

| product | barrier (kcal/mol) | reaction energy (kcal/mol) |
|---|---|---|
| CC(Cl)C=C=C=O.O | 45 ± 1 | -3 ± 1 |
| C=CCl.OC=C=CO | 56 ± 1 | 19 ± 1 |
| CC(Cl)C=C=C(O)O | 58 ± 1 | -12 ± 1 |
| C/C=C(/O)C#CO.Cl | 59 ± 1 | 14 ± 1 |
| C[C@@H](Cl)[C@H](O)C=C=O | 60 ± 1 | -32 ± 1 |
| C/C(Cl)=C\C#CO.O | 73 ± 1 | 9 ± 1 |

---

Reactions of B[C@@]1(CCC)C[C@@H](S)[C@H](C)O1

| product | barrier (kcal/mol) | reaction energy (kcal/mol) |
|---|---|---|
| CCC[C@]1(O[C@@H](C)C=[SH+])[BH2-]C1 | 73 ± 2 | 64 ± 2 |
| B[C@@]1(CCC)C=C[C@H](C)O1.S | 73 ± 1 | 21 ± 1 |
| B=C(CCC)C[C@@H](S)[C@H](C)O | 81 ± 1 | 26 ± 1 |

---

Reactions of C=C1NC(C)(C)OCO1

| product | barrier (kcal/mol) | reaction energy (kcal/mol) |
|---|---|---|
| CC1=NC(C)(C)OCO1 | 52 ± 1 | -17 ± 1 |
| C=C(C)OCOC(C)=N | 57 ± 1 | 3 ± 1 |
| C=C=N.C=O.CC(C)=O | 70 ± 1 | 42 ± 1 |
| C=C=NC(C)(C)OCO | 70 ± 1 | 17 ± 1 |
| C.C=C1N=C(C)OCO1 | 91 ± 1 | 5 ± 1 |

---

Reactions of CC1(C)C=C=CCC1

| product | barrier (kcal/mol) | reaction energy (kcal/mol) |
|---|---|---|
| C#CCCCC(=C)C | 48 ± 2 | -7 ± 1 |
| C#CC=C.C=C(C)C | 49 ± 1 | 16 ± 1 |
| C.CC1=CC#CCC1 | 91 ± 1 | 32 ± 1 |

---

Reactions of [BH3-][O+](CCC)COC

| product | barrier (kcal/mol) | reaction energy (kcal/mol) |
|---|---|---|
| BOCCC.COC | 51 ± 1 | -25 ± 1 |
| BOCOC.CCC | 64 ± 1 | -31 ± 1 |

---

Reactions of C=N[C@@H]1[C@H](C)[C@H](O)C(=N)[C@H]1F

| product | barrier (kcal/mol) | reaction energy (kcal/mol) |
|---|---|---|
| C=N[C@H]1[C@H](F)[C@@H](N)C(=O)[C@H]1C | 36 ± 1 | -9 ± 1 |
| C[C@H]1[C@H]2NCO[C@@H]1C(=N)[C@H]2F | 58 ± 1 | 0 ± 1 |
| C[C@H]1[C@H]2NCN=C([C@H]1O)[C@H]2F | 78 ± 1 | 17 ± 1 |
| C=N[C@@H]([C@H](F)C#N)[C@H](C)[CH-][OH2+] | 82 ± 1 | 82 ± 1 |
| C=N[C@H]([C@H](C)C=O)[C@H](F)C=N | 91 ± 1 | 12 ± 1 |